Lowest calculated barriers found (gas phase, electronic energies; products apart; ±0.5 kcal/mol)

Start: CCSC(C)(F)Cl

| product | barrier (kcal/mol) | reaction energy (kcal/mol) |
|---|---|---|
| C=C(F)SCC.Cl | 43 | +20 |
| C=C(Cl)SCC.F | 58 | +15 |
| C=C.CC(F)(S)Cl | 70 | +27 |
| CC(=S)Cl.CCF | 79 | +19 |